Easiest reactions found, calculated (electronic energies, gas phase; reactants and products apart)

reaction, barrier, reaction energy (eV)
CC1=CCCON1 >> C=CC(C)=N.C=O  1.21 ± 0.02  -0.29 ± 0.02
CC1=CCCON1 >> C/C(=[NH+]/[O-])C1CC1  2.27 ± 0.09  0.65 ± 0.02
N.O=CC1CC1 >> NC(O)C1CC1  1.38 ± 0.02  -0.33 ± 0.02
N.O=CC1CC1 >> NCC/C=C\O  2.50 ± 0.02  -0.64 ± 0.02
N.O=CC1CC1 >> C1CC1.NC=O  3.01 ± 0.02  -0.27 ± 0.02
C=COC.CC(=O)NC=O >> COC(C)O/C(C)=N\C=O  1.77 ± 0.03  0.02 ± 0.03
C=COC.CC(=O)NC=O >> C=C(NC=O)OC(C)OC  1.81 ± 0.03  0.14 ± 0.03
C=COC.CC(=O)NC=O >> COC(CC(C)=O)OC=N  1.86 ± 0.03  0.00 ± 0.03
C=COC.CC(=O)NC=O >> C=C(OC)C(O)NC(C)=O  3.62 ± 0.03  -0.38 ± 0.03
C=COC.CC(=O)NC=O >> C=COCC(C)(O)NC=O  3.93 ± 0.03  -0.32 ± 0.03
CCc1ccco1.[SiH4] >> CC[C@H]1C=C[C@H]([SiH3])O1  1.62 ± 0.02  -0.21 ± 0.02
CCc1ccco1.[SiH4] >> CCC1([SiH3])C=CCO1  1.64 ± 0.03  -0.18 ± 0.02
CCc1ccco1.[SiH4] >> CCC1=CCC([SiH3])O1  2.48 ± 0.02  -0.40 ± 0.02
CCc1ccco1.[SiH4] >> CCC1([SiH3])CC=CO1  2.61 ± 0.02  -0.30 ± 0.02
CCc1ccco1.[SiH4] >> CC([SiH3])c1ccco1.[H][H]  3.40 ± 0.03  0.29 ± 0.02
C=P.O=COc1ccccc1 >> O=COC1=C[C@H]2C=C[C@@H]1CP2  0.81 ± 0.04  -0.33 ± 0.03
C=P.O=COc1ccccc1 >> O=COC1=C[C@H]2C=C[C@@H]1PC2  0.81 ± 0.04  -0.30 ± 0.03
C=P.O=COc1ccccc1 >> C=PC1C=C(OC=O)C=CC1  1.95 ± 0.03  0.28 ± 0.03
C=P.O=COc1ccccc1 >> C=POCOc1ccccc1  1.96 ± 0.03  -0.64 ± 0.03
O=CCOC(=O)O >> O=C=O.O=CCO  1.98 ± 0.01  -0.16 ± 0.01
O=CCOC(=O)O >> OC1(O)OC=CO1  2.15 ± 0.01  0.81 ± 0.01
O=CCOC(=O)O >> O=C(O)OC1CO1  2.42 ± 0.01  0.80 ± 0.01
O=CCOC(=O)O >> O=C(O)O/C=C/O  3.00 ± 0.01  0.46 ± 0.01
O=CCOC(=O)O >> O=C1COC(O)O1  3.04 ± 0.01  0.03 ± 0.01
O=CCOC(=O)O >> C=C=O.O=C(O)O  3.12 ± 0.01  0.39 ± 0.01
O=CCOC(=O)O >> O=C(O)O.[C]1CO1  3.45 ± 0.01  3.07 ± 0.01